Computed reactions and their energies (gas phase, electronic energies; products apart; from a machine-learned potential, ±1.8 kJ/mol)

# CN1COOC(Cl)=N1

| product | reaction energy (kJ/mol) |
|---|---|
| C/N=N/C(=O)Cl.C=O | -172 |

# C[Si@H]1O[C@]1(C)Br

| product | reaction energy (kJ/mol) |
|---|---|
| CC(=O)[SiH](C)Br | -125 |
| Br.CC1=[Si](C)O1 | 177 |
| C=C(Br)[SiH](C)O | -119 |
| C=[SiH]C(C)(O)Br | 154 |